Computed reactions, easiest found (gas phase, electronic energies; relative to separate molecules; products apart, ions in contact; closed-shell steps only)

# C1=CC(c2ccco2)OOC1
1. O=C/C=C\C(O)c1ccco1; barrier 186 ± 9 kJ/mol, reaction energy -229 ± 2 kJ/mol
2. C1=CO[C@]2(C1)[C@H]1C=COO[C@H]12; barrier 248 ± 2 kJ/mol, reaction energy +109 ± 2 kJ/mol


# [O-]OCC(F)(F)F
1. O.O=[C-]C(F)(F)F; barrier 99 ± 2 kJ/mol, reaction energy -224 ± 2 kJ/mol
2. C1OO1.F[C-](F)F; barrier 187 ± 2 kJ/mol, reaction energy +151 ± 2 kJ/mol


# C=C([S-])CC(O)[N+](=O)[O-]
1. O=NC(O)CC(=S)C[O-]; barrier 132 ± 3 kJ/mol, reaction energy +73 ± 3 kJ/mol
2. C=C([S-])CC=O.O=NO; barrier 146 ± 3 kJ/mol, reaction energy +28 ± 3 kJ/mol
3. C=C(CC(O)N=O)S[O-]; barrier 197 ± 3 kJ/mol, reaction energy +53 ± 3 kJ/mol
4. C=C([S-])C/C(O)=[N+](/[O-])O; barrier 288 ± 3 kJ/mol, reaction energy +30 ± 3 kJ/mol
5. C=C(S)CC(O)=[N+]([O-])[O-]; barrier 302 ± 3 kJ/mol, reaction energy +87 ± 3 kJ/mol
6. C#C[S-].CC(O)[N+](=O)[O-]; barrier 335 ± 3 kJ/mol, reaction energy +98 ± 3 kJ/mol


# CC(=S)C(=N)S.N=C/C=C(\S)Cl
1. CC(=S)C(=S)NC(N)/C=C(\S)Cl; barrier 48 ± 4 kJ/mol, reaction energy -107 ± 4 kJ/mol
2. CC(=S)C(=[NH2+])S.N=C/C=C(\[S-])Cl; barrier 60 ± 4 kJ/mol, reaction energy +46 ± 4 kJ/mol


# COCCO[O-]
1. CO[CH-]COO; barrier 95 ± 1 kJ/mol, reaction energy +91 ± 1 kJ/mol
2. C1COO1.C[O-]; barrier 130 ± 1 kJ/mol, reaction energy +96 ± 1 kJ/mol
3. COCC=O.[OH-]; barrier 141 ± 1 kJ/mol, reaction energy -223 ± 1 kJ/mol
4. COCOC[O-]; barrier 267 ± 1 kJ/mol, reaction energy -247 ± 1 kJ/mol


# N=C/C(N)=C/Cl
1. [NH-]/C(C=[NH2+])=C\Cl; barrier 138 ± 2 kJ/mol, reaction energy +131 ± 2 kJ/mol
2. NC1=CNC1Cl; barrier 236 ± 2 kJ/mol, reaction energy +105 ± 2 kJ/mol
3. NC1(CCl)C=N1; barrier 265 ± 9 kJ/mol, reaction energy +123 ± 2 kJ/mol
4. Cl.N=C=CC=N; barrier 389 ± 2 kJ/mol, reaction energy +109 ± 2 kJ/mol


# CC(N)=C=CCCO
1. CC#C/C=C\CO.N; barrier 273 ± 2 kJ/mol, reaction energy +63 ± 2 kJ/mol
2. CC(N)C1=CCCO1; barrier 279 ± 2 kJ/mol, reaction energy -97 ± 2 kJ/mol
3. C=CC=C=C(C)N.O; barrier 288 ± 2 kJ/mol, reaction energy +34 ± 2 kJ/mol
4. CC1(N)C=CCCO1; barrier 309 ± 2 kJ/mol, reaction energy -122 ± 2 kJ/mol
5. C=C([NH3+])/[C-]=C/CCO; barrier 321 ± 2 kJ/mol, reaction energy +222 ± 2 kJ/mol
6. C#CC(C)=N.CCO; barrier 355 ± 2 kJ/mol, reaction energy +83 ± 2 kJ/mol
7. C#CC(=C)N.CCO; barrier 377 ± 2 kJ/mol, reaction energy +97 ± 2 kJ/mol
8. C=O.CC=C=C(C)N; barrier 383 ± 2 kJ/mol, reaction energy +77 ± 2 kJ/mol


# CC(F)ON1SC=C1N
1. CC(F)O/N=C(\N)C=S; barrier 41 ± 3 kJ/mol, reaction energy -142 ± 3 kJ/mol